Calculated reaction energies (gas phase, electronic energies; reactants and products apart)

S=CN1CCP(Cl)O1

| product | reaction energy (kcal/mol) |
|---|---|
| [O+]#P(Cl)CC/N=C\[S-] | +17.2 ± 2.1 |
| C=C.ClP1ON=CS1 | +11.3 ± 0.6 |
| OP(Cl)CCN=C=S | -38.5 ± 0.6 |
| S=C1NCCP(Cl)O1 | -40.5 ± 0.6 |
| Cl.S=CN1CC=PO1 | +39.9 ± 0.6 |

C=NC1(Cl)C=CCON1

| product | reaction energy (kcal/mol) |
|---|---|
| C=NC1=NOCC=C1.Cl | +5.8 ± 0.6 |
| CN1[C@@H]2C=CON[C@@]21Cl | +17.1 ± 0.7 |
| C=NC1=CC=CON1.Cl | +14.7 ± 0.6 |

C=C1[S+]2[BH2-]C12C.NC1=C(O)CC1

| product | reaction energy (kcal/mol) |
|---|---|
| CC12[BH2-][S+]1C2(C)C1(N)CCC1=O | -42.5 ± 0.8 |

C=C1OC[C@@H](C)[C@]12CO2

| product | reaction energy (kcal/mol) |
|---|---|
| C=C1OC[C@@H](C)[C@H]1C=O | -19.8 ± 0.4 |
| CC1COC2=C1COC2 | -7.8 ± 0.4 |